Computed reactions, easiest found (electronic energies, gas phase; machine-learned potential, ±0.6 kcal/mol)

ClCOC1=CC(Cl)N1
1. N=C(/C=C/Cl)OCCl; barrier 29 kcal/mol, ΔE -24 kcal/mol  (ring opening)
2. ClCOC1(Cl)C=CN1; barrier 40 kcal/mol, ΔE +4 kcal/mol  ([1,3] shift of a group)
3. ClCOC1=NC(Cl)C1; barrier 80 kcal/mol, ΔE -15 kcal/mol